Calculated barriers (gas phase, no zero-point energy; relative to separate molecules; closed-shell steps only; machine-learned potential)

reactant: C=NC(C)(C(=C)CC)C(C)=N
product: C=C(CC)C1(C)NCNC1=C
barrier: 245 ± 3 kJ/mol

reactant: C=NC(C)(C(=C)CC)C(C)=N
product: C=C=CC.C=N/C(C)=C(\C)N
barrier: 284 ± 3 kJ/mol

reactant: C=NC(C)(C(=C)CC)C(C)=N
product: C=N[C@@]1(C)/C(=C\C)CN[C@H]1C
barrier: 324 ± 4 kJ/mol

reactant: C=NC(C)(C(=C)CC)C(C)=N
product: C=N[C@@]1(C)C(C)=NC[C@H]1CC
barrier: 366 ± 3 kJ/mol

reactant: C=NC(C)(C(=C)CC)C(C)=N
product: C.C=NC(C)(C#N)C(=C)CC
barrier: 417 ± 3 kJ/mol

reactant: C=CN1O[C@@H](O)[C@@]1(C)ON
product: C=C/N=C(\C)ON.O=CO
barrier: 123 ± 9 kJ/mol

reactant: C=CN1O[C@@H](O)[C@@]1(C)ON
product: C=C(ON)C(O)O/N=C/C
barrier: 169 ± 3 kJ/mol

reactant: C=CN1O[C@@H](O)[C@@]1(C)ON
product: C=CN(O)C(C)(C=O)ON
barrier: 203 ± 3 kJ/mol

reactant: CC1(C)CONC1(C)C
product: C.CC1=NOCC1(C)C
barrier: 350 ± 9 kJ/mol

reactant: CC1(C)CONC1(C)C
product: CC1(C)NC(O)C1(C)C
barrier: 362 ± 9 kJ/mol

reactant: CC1(C)CONC1(C)C
product: CC(C)=NOCC(C)C
barrier: 431 ± 3 kJ/mol

reactant: CC1=CSSC=N1
product: C/C(C=S)=N/C=S
barrier: 151 ± 9 kJ/mol

reactant: CC1=CSSC=N1
product: [C-]#[N+]/C(C)=C\SS
barrier: 198 ± 2 kJ/mol

reactant: CC1=CSSC=N1
product: C=C1CSSC=N1
barrier: 317 ± 2 kJ/mol

reactant: CO[C@@H](O)[C@H](O)[C@@H](C)C(C)C
product: CC(C)[C@H](C)[C@@H](O)C=O.CO
barrier: 195 ± 2 kJ/mol

reactant: CC1N=NCOC1=O
product: C=O.CC=C=O.N#N
barrier: 148 ± 2 kJ/mol

reactant: CC1N=NCOC1=O
product: C=N/N=C/C.O=C=O
barrier: 203 ± 2 kJ/mol

reactant: CC1N=NCOC1=O
product: Cc1nncoc1=O.[H][H]
barrier: 215 ± 2 kJ/mol

reactant: CC1N=NCOC1=O
product: C.O=c1cnnco1
barrier: 294 ± 2 kJ/mol

reactant: CC1N=NCOC1=O
product: C[C@@H]1N2N=CO[C@]12O
barrier: 294 ± 2 kJ/mol

reactant: CC1N=NCOC1=O
product: CC1=C(O)OCN=N1
barrier: 299 ± 2 kJ/mol

reactant: CC1N=NCOC1=O
product: CC(C=O)/N=N\C=O
barrier: 301 ± 2 kJ/mol

reactant: CC1(N)CCC(=N)NC1=O
product: CC1(N)CCC(N)=NC1=O
barrier: 194 ± 3 kJ/mol

reactant: CC1(N)CCC(=N)NC1=O
product: CC1(N)CCC(=N)N=C1O
barrier: 213 ± 3 kJ/mol

reactant: CC1(N)CCC(=N)NC1=O
product: CC(=N)CCC(=N)N[C]O
barrier: 293 ± 3 kJ/mol

reactant: CC1(N)CCC(=N)NC1=O
product: CC(N)CCC(=N)N=C=O
barrier: 453 ± 3 kJ/mol

reactant: CC1(N)CCC(=N)NC1=O
product: CCC(C)(N)C(=O)NC#N
barrier: 463 ± 3 kJ/mol

reactant: CC1(N)CCC(=N)NC1=O
product: CCC(C)(N)C(=O)N=C=N
barrier: 479 ± 3 kJ/mol

reactant: CNCC1=[O+][BH2-]1.FC1=COC2=C1C2
product: CNCC1=[O+][BH-]1C/C(F)=C1/CC1=O
barrier: 65 ± 4 kJ/mol

reactant: C#CC(N)SN.C#CCOC#C
product: C#CCO/C=C/C=C=C(N)SN
barrier: 142 ± 4 kJ/mol

reactant: N=C1C(=C=O)[C@@H](O)[C@H]1Cl
product: N=C(C#CO)C(Cl)C=O
barrier: 194 ± 3 kJ/mol

reactant: N=C1C(=C=O)[C@@H](O)[C@H]1Cl
product: N#C[C@H](Cl)[C@H](O)C#CO
barrier: 197 ± 3 kJ/mol

reactant: N=C1C(=C=O)[C@@H](O)[C@H]1Cl
product: N/C(=C\Cl)C(=C=O)C=O
barrier: 200 ± 9 kJ/mol

reactant: N=C1C(=C=O)[C@@H](O)[C@H]1Cl
product: N=C(C=C=O)C(Cl)C=O
barrier: 226 ± 3 kJ/mol

reactant: N=C1C(=C=O)[C@@H](O)[C@H]1Cl
product: N=C(CCl)C(=C=O)C=O
barrier: 347 ± 3 kJ/mol

reactant: N=C1C(=C=O)[C@@H](O)[C@H]1Cl
product: N#CC(=C=O)C(O)CCl
barrier: 366 ± 3 kJ/mol

reactant: C=C/N=C/N=O.OC1=NCC1Cl
product: C=CN[C@@H](N=O)N1C[C@H](Cl)C1=O
barrier: 28 ± 4 kJ/mol

reactant: CCC/C(=C/O)C(C)S
product: C/C=C(/C=O)CCC.S
barrier: 134 ± 3 kJ/mol

reactant: CCC/C(=C/O)C(C)S
product: C/C=C(/CCC)C(O)S
barrier: 246 ± 9 kJ/mol